Computed activation energies (gas phase, electronic energies; machine-learned potential)

Reactant: O=C1OCC1c1ccc(Cl)cc1
Product: C=Cc1ccc(Cl)cc1.O=C=O
Barrier: 41.2 ± 0.8 kcal/mol

Reactant: O=C1OCC1c1ccc(Cl)cc1
Product: C=O.O=C=Cc1ccc(Cl)cc1
Barrier: 60.6 ± 0.9 kcal/mol

Reactant: O=C1OCC1c1ccc(Cl)cc1
Product: O=C=C(CO)c1ccc(Cl)cc1
Barrier: 78.9 ± 0.8 kcal/mol

Reactant: O=C1OCC1c1ccc(Cl)cc1
Product: OC1=C(c2ccc(Cl)cc2)CO1
Barrier: 91.8 ± 0.8 kcal/mol

---

Reactant: CC1(N)CC=N1
Product: C=C/N=C(\C)N
Barrier: 26.2 ± 0.4 kcal/mol

Reactant: CC1(N)CC=N1
Product: C=C/N=C(/C)N
Barrier: 36.5 ± 0.4 kcal/mol

Reactant: CC1(N)CC=N1
Product: CC(=N)CC=N
Barrier: 48.2 ± 2.0 kcal/mol

Reactant: CC1(N)CC=N1
Product: C#N.C=C(C)N
Barrier: 50.2 ± 0.4 kcal/mol